CC(=O)C1CO1 with 7 partners: lowest computed barriers found (gas phase, electronic energies; relative to separate molecules; machine-learned potential, ±0.02 eV)

| partner | products | barrier (eV) | reaction energy (eV) |
|---|---|---|---|
| methylenetrimethylphosphorane | C=C(OP(C)(C)(C)C)C1CO1 | 0.41 | -0.63 |
| ozone | CC1(C2CO2)OOOO1 | 0.87 | 0.31 |
| phenol | C[C@](O)([C@@H]1CO1)[C@@H]1C=CC=CC1=O | 1.02 | 0.20 |
| 1,3-butadiene | C[C@]1([C@@H]2CO2)CC=CCO1 | 1.23 | -0.88 |
| N,N-dimethylvinylamine | C=C(O[C@H](C)N(C)C)[C@H]1CO1 | 1.27 | -0.17 |
| silane | C[C@H](O[SiH3])[C@H]1CO1 | 1.64 | -1.65 |
| hydrogen cyanide | C=C(OC=N)C1CO1 | 1.70 | 0.21 |